[R]c1ccncn1 ([1,4] hydrogen shift): computed barriers for 8 substituents R (gas phase, electronic energies; closed-shell steps only; lowest routes found; machine-learned potential, ±0.6 kcal/mol)

R = methylthio: CSc1ccncn1 → CSC1=N[C]N=CC1

barrier, kcal/mol
CSc1ccncn1 → CSC1=N[C]N=CC1: 101.3
COC(=O)c1ccncn1 → CO/C([O-])=C1\CC=NC#[N+]1: 101.3
FC(F)(F)c1ccncn1 → FC(F)(F)C1=N[C]N=CC1: 101.5
ClCc1ccncn1 → ClCC1=N[C]N=CC1: 101.5
c1cncnc1 → [C]1N=CCC=N1: 101.7
Brc1ccncn1 → BrC1=N[C]N=CC1: 102.3
FCc1ccncn1 → FCC1=N[C]N=CC1: 102.4
Sc1ccncn1 → SC1=N[C]N=CC1: 102.6